[1,3] hydrogen shift: 25 computed examples (gas phase, electronic energies; closed-shell steps only; machine-learned potential)

barrier in kcal/mol
CC(=O)[SiH2]Cc1ccccc1 | C=C(O)[SiH2]Cc1ccccc1 | 67.6 ± 0.8
C[C@@H]1[C@H](S)NC1(C)C | C[C@@H]1[C@H]([S-])[NH2+]C1(C)C | 28.2 ± 0.6
C=C(C)C[SiH2]S(C)=O | C=C(C)C[SiH2][S+]([CH2-])O | 46.6 ± 0.6
CCN1C=C1 | C/C=[N+]1/[CH-]C1 | 50.5 ± 0.4
C=N/C(O)=C(\F)SCC | C=[NH+]/C([O-])=C(\F)SCC | 43.1 ± 0.6
CB[C@@H](C)[C@@](C)(N)S | CB[C@@H](C)[C@@](C)([NH3+])[S-] | 32.6 ± 0.6
CC(=O)OC[SiH2]c1ccncc1 | C=C(O)OC[SiH2]c1ccncc1 | 76.9 ± 0.8
C#C/N=C1\OCOC1C | C#CNC1=C(C)OCO1 | 83.6 ± 0.6
COC[SiH2]P(C)C | C[OH+]C[SiH-]P(C)C | 62.0 ± 0.5
CC(=O)C[SiH2]C[SiH3] | C=C(O)C[SiH2]C[SiH3] | 67.7 ± 0.5
C=C=C(S)/C(C)=C(\C)OC | C=CC(=S)/C(C)=C(\C)OC | 41.2 ± 0.7
OC(=[OH+])C1(F)[BH2-]S1 | OC(O)C1(F)BS1 | 37.5 ± 0.5
S=C(S)C1(S)CCC=CN1 | S=C(S)C1([S-])CCC=C[NH2+]1 | 34.9 ± 0.7
CCOC(O)C=N | CCO/C(O)=C\N | 78.4 ± 0.5
C=CC[SiH2]CC(C)=O | C=CC[SiH2]/C=C(/C)O | 62.2 ± 0.6
C=CC(OC)OC | CC=C(OC)OC | 87.2 ± 0.3
Cc1c[nH][nH]c1=S | Cc1c[nH]nc1S | 32.9 ± 0.5
CC(/C(O)=C\S)=C(/N)Cl | C/C(C(=O)CS)=C(/N)Cl | 49.6 ± 0.6
CS(=O)(=O)C[SiH2]N | C=S(=O)(O)C[SiH2]N | 65.2 ± 0.5
C[SiH2]C#N | C[SiH]=C=N | 89.1 ± 0.3
CS(=O)(=O)[SiH2]CC1CCC1 | CS(=O)(O)=[SiH]CC1CCC1 | 48.9 ± 0.7
NC(=O)C[SiH2]Br | N=C(O)C[SiH2]Br | 46.2 ± 0.4
CS(=O)(=O)[SiH2]CCC(=O)O | CS(=O)(O)=[SiH]CCC(=O)O | 53.0 ± 0.7
C=N/N=C1/C=NC(N)=CC1 | C=N/N=C1/C=[NH+]C([NH-])=CC1 | 54.3 ± 0.7
CC(=C=O)B1CC1 | C=C(C=O)B1CC1 | 78.7 ± 0.5